Computed barriers and reaction energies (gas phase, no zero-point energy; products apart)

reactant: C=C1C([C:2]#[CH:1])[C:4](C)=C[CH2:3]1
product: C=C1[C@@H]2[C:2](=[CH2:1])[C@:4]2(C)C=[CH:3]1
bonds: broken C3–H5; formed C1–H5, C2–C4
barrier: 54.5 ± 0.4 kcal/mol
reaction energy: +0.4 ± 0.4 kcal/mol

reactant: CC1=CCC(=[CH2:4])[CH:3]1[C:2]#[CH:1]
product: CC1=CCC2=[C:3]1[CH:2]=[CH:1][CH2:4]2
bonds: broken C3–H5; formed C1–C4, C2–H5
barrier: 60.1 ± 0.4 kcal/mol
reaction energy: -33.2 ± 0.4 kcal/mol

reactant: C#C[CH:1]1C(C)=CC[C:2]1=[CH2:3]
product: C#C[C@@:1]12C(C)=CC[C@@H:2]1[CH2:3]2
bonds: broken C1–H4; formed C1–C3, C2–H4
barrier: 60.7 ± 2.0 kcal/mol
reaction energy: +3.4 ± 0.4 kcal/mol

reactant: C#C[CH:1]1C(C)=CCC1=[CH2:2]
product: C#C[C:1]1=C([CH3:2])CC=C1C
bonds: broken C1–H3; formed C2–H3
barrier: 97.7 ± 2.0 kcal/mol
reaction energy: -11.9 ± 0.4 kcal/mol


reactant: CO[C@H]1NC[C@@:1]([NH2:2])([O:3]C)N1C
product: COC1NC[C:1](=[NH:2])N1C.C[OH:3]
bonds: broken C1–O3, N2–H4; formed O3–H4
barrier: 41.1 ± 0.8 kcal/mol
reaction energy: +4.6 ± 0.8 kcal/mol

reactant: CO[C@H]1NC[C@:1](OC)([NH2:2])[N:3]1C
product: COC(NC[C:1](OC)=[NH:2])[NH:3]C
bonds: broken C1–N3, N2–H4; formed N3–H4
barrier: 55.7 ± 0.8 kcal/mol
reaction energy: +2.2 ± 0.8 kcal/mol

reactant: CO[C@]1(N)CN[C@H:2]([O:1]C)[N:3]1[CH3:4]
product: COC1(N)CN[CH:2]=[N:3]1.C[O:1][CH3:4]
bonds: broken O1–C2, N3–C4; formed O1–C4
barrier: 92.4 ± 0.8 kcal/mol
reaction energy: +11.6 ± 0.8 kcal/mol


reactant: CCC[C@@H](C)O[C@@H:1]([CH3:2])[F:3]
product: CCCC(C)O[CH:1]=[CH2:2].[FH:3]
bonds: broken C1–F3, C2–H4; formed F3–H4
barrier: 52.2 ± 0.6 kcal/mol
reaction energy: +22.0 ± 0.6 kcal/mol

reactant: CCC[C@@H:1]([CH3:2])[O:3][C@@H](C)F
product: CC(F)[OH:3].CCC[CH:1]=[CH2:2]
bonds: broken C1–O3, C2–H4; formed O3–H4
barrier: 67.1 ± 0.6 kcal/mol
reaction energy: +18.9 ± 0.6 kcal/mol

reactant: CCC[C@@H:1](C)[O:2][C@@H:3](C)[F:4]
product: CCC[CH:1](C)[F:4].C[CH:3]=[O:2]
bonds: broken C1–O2, C3–F4; formed C1–F4
barrier: 75.1 ± 0.6 kcal/mol
reaction energy: +13.3 ± 0.6 kcal/mol

reactant: CC[CH2:1][C@@H:2](C)[O:3][C@@H](C)F
product: CC[CH:1]([CH2:2]C)[O:3]C(C)F
bonds: broken C1–H4, C2–O3; formed C1–O3, C2–H4
barrier: 88.1 ± 0.6 kcal/mol
reaction energy: +0.3 ± 0.6 kcal/mol


reactant: O=[C:1]1[O:2]N=C[C:3](O)(O)[O:4]1
product: O=[C:1]=[O:4].O[C:3](O)=CN=[O:2]
bonds: broken C1–O2, C3–O4
barrier: 32.7 ± 0.6 kcal/mol
reaction energy: +1.7 ± 0.6 kcal/mol

reactant: O[C:2]1([OH:3])C=NOC(=[O:1])[O:4]1
product: O[C:2](/C=N\OC([OH:1])=[O:4])=[O:3]
bonds: broken C2–O4, O3–H5; formed O1–H5
barrier: 32.8 ± 0.6 kcal/mol
reaction energy: -10.4 ± 0.6 kcal/mol

reactant: O=[C:1]1[O:2][N:3]=[CH:4][C:5](O)(O)[O:6]1
product: O=[C:1]=[O:2].O[C:5](O)=[O:6].[N:3]#[CH:4]
bonds: broken C1–O6, O2–N3, C4–C5
barrier: 34.9 ± 0.7 kcal/mol
reaction energy: -55.6 ± 0.6 kcal/mol

reactant: O=C1ON=C[C:1]([OH:2])([OH:3])O1
product: O=c1onc[c:1](=[O:3])o1.[OH2:2]
bonds: broken C1–O2, O3–H4; formed O2–H4
barrier: 45.0 ± 0.6 kcal/mol
reaction energy: +4.6 ± 0.6 kcal/mol